Computed reactions, easiest found (gas phase, electronic energies; from a machine-learned potential, ±0.5 kcal/mol)

CC(=O)N[CH-]C#N
1. C=C([O-])NCC#N; activation energy 27 kcal/mol   reaction energy 5 kcal/mol
2. C[C@]1([O-])N[C@H]1C#N; activation energy 27 kcal/mol   reaction energy 20 kcal/mol
3. C/C([O-])=N/CC#N; activation energy 43 kcal/mol   reaction energy -15 kcal/mol
4. CC(C#N)N[C-]=O; activation energy 70 kcal/mol   reaction energy 22 kcal/mol